Computed reactions, easiest found (gas phase, no zero-point energy; products in contact; closed-shell steps only; from a machine-learned potential)

Reactions of N#Cc1ccc(CC#[NH+])cc1

| product | barrier (kcal/mol) | reaction energy (kcal/mol) |
|---|---|---|
| N#CC1=CC/C(=C\C#[NH+])C=C1 | 74 ± 1 | 18 ± 1 |

* * *

Reactions of [NH+]#CCC(N)=O

| product | barrier (kcal/mol) | reaction energy (kcal/mol) |
|---|---|---|
| N=C1CC(=[NH2+])O1 | 7 ± 1 | 5 ± 1 |
| N#CCC(=[NH2+])O | 22 ± 1 | -8 ± 1 |
| N=C=CC(=[NH2+])O | 42 ± 1 | -5 ± 1 |
| N=C(O)CC#[NH+] | 52 ± 1 | 16 ± 1 |

* * *

Reactions of [NH+]#CCc1ccc(N)cc1

| product | barrier (kcal/mol) | reaction energy (kcal/mol) |
|---|---|---|
| N=CC=C1C=CC(=[NH2+])C=C1 | 38 ± 1 | -6 ± 1 |
| N=C1C=CC(CC#[NH+])=CC1 | 83 ± 1 | 35 ± 1 |

* * *

Reactions of CS(=O)CC#[NH+]

| product | barrier (kcal/mol) | reaction energy (kcal/mol) |
|---|---|---|
| C[S+]1CC(=N)O1 | 6 ± 1 | -5 ± 1 |
| C[S+](O)CC#N | 10 ± 1 | -14 ± 1 |
| C[S+](O)C=C=N | 33 ± 1 | -8 ± 1 |
| C=C=[NH2+].C=S=O | 34 ± 1 | 1 ± 1 |
| [CH2-][S+](O)CC#[NH+] | 56 ± 1 | 27 ± 1 |

* * *

Reactions of [NH+]#CCCCO

| product | barrier (kcal/mol) | reaction energy (kcal/mol) |
|---|---|---|
| N#CCCC[OH2+] | 16 ± 1 | 6 ± 1 |
| [NH2+]=CC1CCO1 | 60 ± 1 | 4 ± 1 |

* * *

Reactions of [NH+]#CCO

| product | barrier (kcal/mol) | reaction energy (kcal/mol) |
|---|---|---|
| C#[NH+].C=O | 29 ± 1 | 12 ± 1 |
| N=CC=[OH+] | 43 ± 1 | 5 ± 1 |
| OC1=[NH+]C1 | 56 ± 1 | 13 ± 1 |
| N#CC[OH2+] | 57 ± 1 | 18 ± 1 |
| [NH2+]=C1CO1 | 83 ± 1 | 0 ± 1 |

* * *

Reactions of [NH+]#CCCc1ccccc1

| product | barrier (kcal/mol) | reaction energy (kcal/mol) |
|---|---|---|
| N=C=CCC1=C[CH+]C=CC1 | 49 ± 1 | 34 ± 1 |

* * *

Reactions of [NH+]#CCC(F)F

| product | barrier (kcal/mol) | reaction energy (kcal/mol) |
|---|---|---|
| N=C(F)C[CH+]F | 45 ± 1 | 41 ± 1 |
| F.N#CC[CH+]F | 47 ± 1 | 43 ± 1 |
| F.[NH+]#C/C=C/F | 60 ± 1 | 8 ± 1 |
| [NH+]#CC(F)CF | 75 ± 1 | 20 ± 1 |
| [NH2+]=C=CC(F)F | 94 ± 1 | 15 ± 1 |

* * *

Reactions of [NH+]#CCC1CC1

| product | barrier (kcal/mol) | reaction energy (kcal/mol) |
|---|---|---|
| C=C=[NH+]CC=C | 54 ± 1 | 7 ± 1 |
| CC/C=C/C#[NH+] | 56 ± 1 | -12 ± 1 |
| C=C1[CH+]CCN1 | 60 ± 1 | 0 ± 2 |
| C1=CC1.C=C=[NH2+] | 73 ± 1 | 60 ± 1 |

* * *

Reactions of [NH+]#CCc1ccc(Cl)cc1

| product | barrier (kcal/mol) | reaction energy (kcal/mol) |
|---|---|---|
| N=C[CH+]c1ccc(Cl)cc1 | 43 ± 1 | 13 ± 1 |
| N=C=CC1C=C[C+](Cl)C=C1 | 53 ± 1 | 38 ± 1 |
| ClC1=CC2N[C]CC2=C[CH+]1 | 64 ± 2 | 63 ± 1 |

* * *

Reactions of COCCC#[NH+]

| product | barrier (kcal/mol) | reaction energy (kcal/mol) |
|---|---|---|
| C[OH+]CCC#N | 25 ± 1 | 5 ± 1 |
| C[OH+]CC=C=N | 42 ± 1 | 20 ± 1 |
| C[O+]1CC(=N)C1 | 70 ± 1 | 27 ± 1 |
| COCC=C=[NH2+] | 89 ± 1 | 11 ± 1 |

* * *

Reactions of [NH+]#CCB(O)O

| product | barrier (kcal/mol) | reaction energy (kcal/mol) |
|---|---|---|
| N#CCB(O)[OH2+] | 33 ± 1 | 21 ± 1 |
| C=C=[NH+]B(O)O | 50 ± 1 | 0 ± 1 |
| [NH2+]=C=CB(O)O | 90 ± 1 | 11 ± 1 |